[R]C=CN(C)C with phosphine (addition): computed barriers for 14 substituents R (electronic energies, gas phase; relative to separate molecules; lowest routes found)

R = allyl: C=CC/C=C/N(C)C.P → C=CCCC(P)N(C)C

barrier, kcal/mol
CN(C)/C=C/B(O)O.P → CN(C)C(P)CB(O)O: 39.5 ± 0.6
CN(C)/C=C/CF.P → CN(C)C(P)CCF: 35.3 ± 0.6
C=CC/C=C/N(C)C.P → C=CCCC(P)N(C)C: 34.2 ± 0.6
CN(C)/C=C/O.P → CN(C)C(P)CO: 35.4 ± 0.5
CN(C)/C=C/C(=O)O.P → CN(C)C(P)CC(=O)O: 39.8 ± 0.6
CC/C=C/N(C)C.P → CCCC(P)N(C)C: 35.4 ± 0.6
CN(C)/C=C/c1ccc(Cl)cc1.P → CN(C)C(P)Cc1ccc(Cl)cc1: 38.6 ± 0.9
CN(C)/C=C/S(C)(=O)=O.P → CN(C)C(P)CS(C)(=O)=O: 41.8 ± 0.7
CN(C)/C=C/c1ccco1.P → CN(C)C(P)Cc1ccco1: 39.6 ± 0.8
C/C=C/N(C)C.P → CCC(P)N(C)C: 34.7 ± 0.5
C=CN(C)C.P → CC(P)N(C)C: 35.4 ± 0.4
CN(C)/C=C/c1cccs1.P → CN(C)C(P)Cc1cccs1: 38.4 ± 0.8
CC(=O)C/C=C/N(C)C.P → CC(=O)CCC(P)N(C)C: 44.0 ± 2.1
CN(C)/C=C/CN.P → CN(C)C(P)CCN: 36.0 ± 0.6